Calculated reactions, lowest barriers found (gas phase, no zero-point energy; relative to separate molecules; from a machine-learned potential, ±4 kJ/mol)

C=COC.CS(=O)(=O)C1=CCC1
1. COC1CC2CCC2=S(C)(=O)O1; barrier 136 kJ/mol, energy change 34 kJ/mol
2. C=S(=O)(OC(C)OC)C1=CCC1; barrier 215 kJ/mol, energy change 105 kJ/mol
3. C=S(=O)(OCCOC)C1=CCC1; barrier 310 kJ/mol, energy change 148 kJ/mol